Calculated reactions (gas phase, no zero-point energy; closed-shell steps only; from a machine-learned potential)

{
  "reactant": "C/C=C(\\C#N)SN",
  "reactions_kcal_mol": [
    {
      "product": "CC(N)C(=S)C#N",
      "barrier": 57,
      "error": 1,
      "type": "[1,3] shift of a group"
    },
    {
      "product": "C=CC(=C=N)SN",
      "barrier": 65,
      "error": 1,
      "type": "[1,5] hydrogen shift"
    },
    {
      "product": "C=CC1(SN)C=N1",
      "barrier": 72,
      "error": 2
    },
    {
      "product": "C/C=C1\\[C]NNS1",
      "barrier": 73,
      "error": 1
    },
    {
      "product": "C/C=C1/SNC1=N",
      "barrier": 79,
      "error": 1
    },
    {
      "product": "N=C1CC=C1SN",
      "barrier": 104,
      "error": 1
    }
  ]
}
{
  "reactant": "CCSC(O)(CC)CO",
  "reactions_kcal_mol": [
    {
      "product": "CCC(=O)CO.CCS",
      "barrier": 48,
      "error": 1
    },
    {
      "product": "C/C=C(\\O)CO.CCS",
      "barrier": 52,
      "error": 1
    },
    {
      "product": "C/C=C(/O)CO.CCS",
      "barrier": 62,
      "error": 1
    },
    {
      "product": "CCSC(=O)CC.CO",
      "barrier": 85,
      "error": 1,
      "type": "loss of methanol"
    },
    {
      "product": "CC.CCSC(=O)CO",
      "barrier": 86,
      "error": 1,
      "type": "loss of ethane"
    },
    {
      "product": "CCSCC(C)(O)CO",
      "barrier": 90,
      "error": 1
    }
  ]
}
{
  "reactant": "C=C(CC)C(CN)N1COC1",
  "reactions_kcal_mol": [
    {
      "product": "C=NC(CN)C(=C)CC.C=O",
      "barrier": 41,
      "error": 1,
      "type": "retro-[2+2] cycloaddition"
    },
    {
      "product": "C=N.CC/C(C)=C\\N1COC1",
      "barrier": 53,
      "error": 1
    },
    {
      "product": "C=C.C=CC(CN)N1COC1",
      "barrier": 116,
      "error": 1,
      "type": "loss of ethylene"
    }
  ]
}
{
  "reactant": "CS[C@@]1(C)O[C@@H](N)C=C1Cl",
  "reactions_kcal_mol": [
    {
      "product": "CSC(Cl)(/C=C/N)C(C)=O",
      "barrier": 43,
      "error": 1
    },
    {
      "product": "C=S.CC1=C(Cl)CC(N)O1",
      "barrier": 43,
      "error": 1
    },
    {
      "product": "CSC(C)(O)/C(Cl)=C\\C=N",
      "barrier": 49,
      "error": 1
    },
    {
      "product": "C=C(SC)/C(Cl)=C\\C(N)O",
      "barrier": 71,
      "error": 1
    },
    {
      "product": "C.CSc1oc(N)cc1Cl",
      "barrier": 78,
      "error": 1,
      "type": "loss of methane"
    }
  ]
}